Easiest reactions found, calculated (electronic energies, gas phase; relative to separate molecules; products apart, ions in contact; closed-shell steps only)

Reactions of OC1COO1

| product | barrier (kcal/mol) | reaction energy (kcal/mol) |
|---|---|---|
| C=O.O=CO | 25.6 ± 2.0 | -68.0 ± 0.2 |
| O=CCOO | 42.5 ± 0.2 | -8.8 ± 0.2 |

Reactions of C=C(C)C1COO1

| product | barrier (kcal/mol) | reaction energy (kcal/mol) |
|---|---|---|
| C=C(C)C=O.C=O | 25.6 ± 2.0 | -57.8 ± 0.3 |

Reactions of CN1NSC1NF

| product | barrier (kcal/mol) | reaction energy (kcal/mol) |
|---|---|---|
| CN(/C=N/F)NS | 29.2 ± 0.6 | -15.2 ± 0.5 |
| C/N=[NH+]/SC=N.[F-] | 47.1 ± 2.1 | 30.9 ± 2.1 |
| CNNS/C=N\F | 51.6 ± 0.5 | -13.6 ± 0.5 |
| CN1NSC1=N.F | 53.2 ± 0.5 | -50.5 ± 0.5 |

Reactions of C#C[C@H]1N[C@@H]2OCCC2=C1F

| product | barrier (kcal/mol) | reaction energy (kcal/mol) |
|---|---|---|
| C#CC1N=CC(CCO)=C1F | 62.3 ± 0.8 | -3.6 ± 0.8 |

Reactions of C/C=C/[SiH2]COC

| product | barrier (kcal/mol) | reaction energy (kcal/mol) |
|---|---|---|
| C/C=C/C[SiH2]OC | 63.9 ± 0.6 | -36.2 ± 0.5 |
| CO[C@H]1[SiH2]C[C@@H]1C | 71.9 ± 0.5 | -0.2 ± 0.5 |
| C/C=C/[SiH](C)OC | 77.4 ± 0.6 | -48.5 ± 0.5 |
| C=C[CH-][SiH2][O+](C)C | 81.5 ± 0.5 | 38.0 ± 0.5 |
| C.C/C=C/[SiH2]C=O | 84.1 ± 0.6 | 4.3 ± 0.5 |

Reactions of C#COC=C=C.C/C(O)=C(/O)F

| product | barrier (kcal/mol) | reaction energy (kcal/mol) |
|---|---|---|
| C#CO[C@H](C=C)[C@@](O)(F)C(C)=O | 19.7 ± 0.8 | -57.1 ± 0.8 |
| C#CO[C@H](C=C)[C@](C)(O)C(=O)F | 23.1 ± 0.8 | -62.0 ± 0.8 |
| C#COCC(=C)C(O)(F)C(C)=O | 25.1 ± 0.8 | -58.9 ± 0.9 |
| C#CO[C@H](C=C)[C@@](O)(F)C(=C)O | 37.2 ± 0.8 | -41.8 ± 0.8 |
| C=C=COC(=C)O/C(C)=C(\O)F | 39.0 ± 0.8 | -42.8 ± 0.8 |